Computed reactions, easiest found (gas phase, electronic energies; products apart; closed-shell steps only)

{
  "reactant": "BOCC/C(C)=N\\F",
  "reactions_kcal_mol": [
    {
      "product": "CC1CCOBN1F",
      "barrier": 32.3,
      "reaction_energy": -33.4,
      "error": 0.6
    },
    {
      "product": "BOCC/C(F)=N\\C",
      "barrier": 65.4,
      "reaction_energy": -33.5,
      "error": 0.6
    },
    {
      "product": "BOCCC(=C)NF",
      "barrier": 66.5,
      "reaction_energy": 15.1,
      "error": 0.6,
      "type": "[1,3] hydrogen shift"
    },
    {
      "product": "BO.C=C/C(C)=N\\F",
      "barrier": 70.4,
      "reaction_energy": 12.8,
      "error": 0.6
    },
    {
      "product": "BOCC1N=C1C.F",
      "barrier": 74.5,
      "reaction_energy": -2.7,
      "error": 2.1,
      "type": "loss of hydrogen fluoride"
    }
  ]
}


{
  "reactant": "N[C@H]1[C@H](Cl)[C@]12CC2=O",
  "reactions_kcal_mol": [
    {
      "product": "N=CC(Cl)C1=C(O)C1",
      "barrier": 27.5,
      "reaction_energy": -0.3,
      "error": 0.6
    }
  ]
}


{
  "reactant": "CN1CCC1=O",
  "reactions_kcal_mol": [
    {
      "product": "C=C.CN=C=O",
      "barrier": 58.6,
      "reaction_energy": 16.3,
      "error": 0.4,
      "type": "retro-[2+2] cycloaddition"
    },
    {
      "product": "C=NCCC=O",
      "barrier": 80.5,
      "reaction_energy": 15.5,
      "error": 0.5
    },
    {
      "product": "COC1=NCC1",
      "barrier": 82.2,
      "reaction_energy": 23.4,
      "error": 0.5,
      "type": "[1,3] shift of a group"
    },
    {
      "product": "CNCC=C=O",
      "barrier": 82.3,
      "reaction_energy": 20.7,
      "error": 0.4
    },
    {
      "product": "CN1CC=C1O",
      "barrier": 88.8,
      "reaction_energy": 34.2,
      "error": 0.4,
      "type": "[1,3] hydrogen shift"
    }
  ]
}


{
  "reactant": "NCc1c[nH]c(=O)nc1N",
  "reactions_kcal_mol": [
    {
      "product": "NCc1cnc(=O)[nH]c1N",
      "barrier": 78.2,
      "reaction_energy": 6.7,
      "error": 0.7,
      "type": "[1,5] hydrogen shift"
    }
  ]
}